Easiest reactions found, calculated (electronic energies, gas phase; products apart)

Reactant: C=C=C1CN=CC1(C)OBr
Product: CC(=O)/C=N\CC#CCBr
Barrier: 40.2 ± 2.2 kcal/mol
Reaction energy: -17.6 ± 0.7 kcal/mol

Reactant: C=C=C1CN=CC1(C)OBr
Product: Br.[C-]#[N+]CC(=C=C)C(C)=O
Barrier: 47.3 ± 2.1 kcal/mol
Reaction energy: -12.3 ± 0.8 kcal/mol

Reactant: C=C=C1CN=CC1(C)OBr
Product: C=C=C1CN=CC1=C.OBr
Barrier: 53.0 ± 0.8 kcal/mol
Reaction energy: 14.9 ± 0.7 kcal/mol

Reactant: C=C=C1CN=CC1(C)OBr
Product: C=C(/C=N\CC#CC)OBr
Barrier: 60.1 ± 0.7 kcal/mol
Reaction energy: 24.1 ± 0.7 kcal/mol

Reactant: C=C=C1CN=CC1(C)OBr
Product: C=CC1=CN=CC1(C)OBr
Barrier: 80.2 ± 0.7 kcal/mol
Reaction energy: -11.2 ± 0.7 kcal/mol

* * *

Reactant: C=CCC(C)(Cl)CCC
Product: C=C/C=C(/C)CCC.Cl
Barrier: 48.7 ± 0.6 kcal/mol
Reaction energy: 16.1 ± 0.6 kcal/mol

Reactant: C=CCC(C)(Cl)CCC
Product: C=CC.CC/C=C(/C)Cl
Barrier: 62.4 ± 0.6 kcal/mol
Reaction energy: 23.3 ± 0.6 kcal/mol

Reactant: C=CCC(C)(Cl)CCC
Product: C=C(Cl)CCC.C=CC
Barrier: 63.8 ± 0.6 kcal/mol
Reaction energy: 25.3 ± 0.6 kcal/mol

Reactant: C=CCC(C)(Cl)CCC
Product: C=C[C@@H](Cl)[C@@H](C)CCC
Barrier: 65.2 ± 0.7 kcal/mol
Reaction energy: 3.5 ± 0.6 kcal/mol

Reactant: C=CCC(C)(Cl)CCC
Product: C[C@@H]1C[C@@](C)(Cl)C[C@@H]1C
Barrier: 87.8 ± 0.7 kcal/mol
Reaction energy: -17.3 ± 0.6 kcal/mol

Reactant: C=CCC(C)(Cl)CCC
Product: C[C@@H]1CCC[C@@](C)(Cl)C1
Barrier: 99.8 ± 0.7 kcal/mol
Reaction energy: -24.1 ± 0.6 kcal/mol

Reactant: C=CCC(C)(Cl)CCC
Product: CC[C@@H]1CCC[C@]1(C)Cl
Barrier: 109.9 ± 0.7 kcal/mol
Reaction energy: -17.5 ± 0.6 kcal/mol